Calculated reactions, lowest barriers found (gas phase, no zero-point energy; reactants and products apart; ±0.7 kcal/mol)

From C#CCC=C=O.FB(F)F

| product | barrier (kcal/mol) | reaction energy (kcal/mol) |
|---|---|---|
| [O+]#CC1C/C1=C/[B-](F)(F)F | 25.5 | 22.4 |
| C#CC/C=C(\F)OB(F)F | 25.8 | -1.8 |
| O=C=CC/C(=C/F)B(F)F | 37.5 | 3.6 |
| O=C(F)/C=C\C=C/B(F)F | 43.8 | -19.8 |
| C#CCC(=C=O)B(F)F.F | 60.9 | 19.7 |